Lowest calculated barriers found (gas phase, electronic energies; reactants and products apart; ±3 kJ/mol)

Start: C=C=CC(C)(C)C.CBC

| product | reaction energy (kJ/mol) | barrier (kJ/mol) | kind |
|---|---|---|---|
| CB(C)/C(C)=C/C(C)(C)C | -185 | 21 | addition |
| C=C(C)C(BC)C(C)(C)C | -136 | 92 |  |
| C.C=C=C(BC)C(C)(C)C | -32 | 140 |  |
| C.C=C=CC(C)(C)CBC | -1 | 165 |  |

Start: C=C=CC(C)=O.[SiH4]

| product | reaction energy (kJ/mol) | barrier (kJ/mol) | kind |
|---|---|---|---|
| C=C=CC(C)O[SiH3] | -144 | 160 | addition |
| C=CC([SiH3])C(C)=O | -165 | 169 | addition |
| C=C/C=C(\C)O[SiH3] | -222 | 223 | addition |

Start: C=C=CC(F)F.FB(F)F

| product | reaction energy (kJ/mol) | barrier (kJ/mol) | kind |
|---|---|---|---|
| C=C(F)C(B(F)F)C(F)F | 31 | 141 |  |
| FC/C(=C\C(F)F)B(F)F | 41 | 174 |  |
| C=C(B(F)F)C(F)C(F)F | 26 | 178 |  |
| F.FB(F)C=C=CC(F)F | 111 | 217 |  |
| C=C=C(B(F)F)C(F)F.F | 114 | 223 |  |

Start: C=C=CCN.CN

| product | reaction energy (kJ/mol) | barrier (kJ/mol) | kind |
|---|---|---|---|
| C=[C-]C(CN)[NH2+]C | 126 | 174 | addition |

Start: C=C=CC(C)=O.c1cc[nH]c1

| product | reaction energy (kJ/mol) | barrier (kJ/mol) | kind |
|---|---|---|---|
| C=C1[C@@H](C(C)=O)[C@@H]2C=C[C@H]1N2 | -53 | 85 | [4+2] cycloaddition |
| C=C=CC(C)(O)n1cccc1 | -24 | 206 | addition |

Start: C[C@@]1(S)CCNO[C@@H](N)O1

| product | reaction energy (kJ/mol) | barrier (kJ/mol) | kind |
|---|---|---|---|
| CC(=S)CCNOC(N)O | 11 | 166 |  |
| CC(S)(CCNO)OC=N | 33 | 212 |  |
| CC(O)(S)CCNOC=N | 25 | 216 |  |